Calculated reactions (gas phase, electronic energies; relative to separate molecules; closed-shell steps only)

B[C@@H]1CC(C)(C)[C@H]1N

| product | barrier (kJ/mol) |
|---|---|
| BCCC(C)(C)C=N | 159 ± 2 |
| B/C=C(\N)C(C)(C)C | 299 ± 9 |
| BC(C=N)CC(C)C | 368 ± 2 |

* * *

CC1(C)C=CCS1

| product | barrier (kJ/mol) |
|---|---|
| C=CC(C)C(C)=S | 308 ± 2 |
| C.Cc1cccs1 | 314 ± 2 |
| CC1(C)C=C[CH-][SH+]1 | 341 ± 2 |
| C[C@@]12C[C@@H]1CCS2 | 350 ± 2 |
| CC1C=CCSC1 | 354 ± 2 |

* * *

C[C@@H]1NS[C@H](S)O1

| product | barrier (kJ/mol) |
|---|---|
| CC(NS)OC=S | 168 ± 2 |
| CC(O)NSC=S | 172 ± 2 |

* * *

C[C@@H]1NN[C@]1(Cl)Br

| product | barrier (kJ/mol) |
|---|---|
| Br.CC1NN=C1Cl | 86 ± 2 |
| CC1NN=C1Br.Cl | 104 ± 2 |

* * *

CSC(CO)C(C)=N

| product | barrier (kJ/mol) |
|---|---|
| C=O.CS/C=C(\C)N | 181 ± 2 |
| C=O.CS/C=C(/C)N | 187 ± 2 |
| C/C(N)=C\CO.C=S | 204 ± 2 |
| C=C(SC)C(C)=N.O | 298 ± 2 |
| C=O.CSCC(C)=N | 393 ± 2 |
| C.CSC(C#N)CO | 425 ± 2 |
| C.CSC1COC1=N | 449 ± 3 |

* * *

CP/C(N)=C(/C)N

| product | barrier (kJ/mol) |
|---|---|
| C/P=C(/[NH3+])[C-](C)N | 213 ± 2 |
| CC(N)=C=N.CP | 416 ± 2 |
| C.CPC(N)=C=N | 441 ± 2 |

* * *

OC1(C=S)C=CCO1

| product | barrier (kJ/mol) |
|---|---|
| O[C@@]12OC=C[C@@H]1[C@@H]2S | 161 ± 3 |
| O=C(C=S)/C=C\CO | 186 ± 2 |
| OC1(C[S-])C=CC=[O+]1 | 211 ± 2 |
| S[C@@H]1O[C@@]12C=CCO2 | 217 ± 2 |
| O.S=Cc1ccco1 | 260 ± 2 |

* * *

BrNC1CNOP1

| product | barrier (kJ/mol) |
|---|---|
| BrC1CNOPN1 | 173 ± 2 |
| N=CCNOPBr | 188 ± 2 |
| BrNC1C[NH2+]O[P-]1 | 209 ± 2 |
| NC1=[PH](Br)ONC1 | 219 ± 9 |

* * *

C=CC[C@@]1(N=C)CC[C@H]1C

| product | barrier (kJ/mol) |
|---|---|
| C=CCC/N=C1\CCC1C | 128 ± 3 |
| C=CCC/C(CC=C)=N/C | 238 ± 3 |

* * *

C=C(CC)C(=C)C(C)O

| product | barrier (kJ/mol) |
|---|---|
| CCC1=C(C(C)O)CC1 | 184 ± 2 |
| C=C=C(C)CC.CC=O | 234 ± 2 |
| C=C1[C@@H](C)O[C@]1(C)CC | 276 ± 2 |
| C=CC(=C)C(=C)CC.O | 295 ± 2 |
| C=C1[C@@H](CC)CO[C@H]1C | 305 ± 2 |
| C=CC(=C)CC.CC=O | 369 ± 2 |

* * *

CCSC1=NC1.N#CO

| product | barrier (kJ/mol) |
|---|---|
| CCSC1(N=C=O)CN1 | -7 ± 3 |
| CCSC1(/N=C/O)C=N1 | 197 ± 3 |
| CCN=C=O.SC1=NC1 | 250 ± 3 |

* * *

C/C(N)=C(\N)CF

| product | barrier (kJ/mol) |
|---|---|
| CC(=N)/C(N)=C/F.[H][H] | 261 ± 2 |
| C/C(N)=C(\[NH3+])[CH-]F | 315 ± 2 |